Calculated reaction energies (gas phase, electronic energies; relative to the pair in contact; products in contact; from a machine-learned potential)

From O=CCCBr.[C-]#N
→ N#CC([O-])CCBr: ΔE = -16 ± 2 kJ/mol
→ C#N.C=CC=O.[Br-]: ΔE = -58 ± 2 kJ/mol
→ N#CCCC=O.[Br-]: ΔE = -192 ± 3 kJ/mol
→ N#CBr.[CH2-]CC=O: ΔE = 195 ± 9 kJ/mol

From C#CC(C)Br.[C-]#N
→ C#N.[C-]#CC(C)Br: ΔE = 38 ± 2 kJ/mol
→ C#CC(C)C#N.[Br-]: ΔE = -168 ± 3 kJ/mol
→ CC(Br)/[C-]=C\C#N: ΔE = -38 ± 2 kJ/mol
→ [CH-]=C(C#N)C(C)Br: ΔE = -30 ± 2 kJ/mol
→ CC=C=CC#N.[Br-]: ΔE = -185 ± 2 kJ/mol
→ C#CC=C.C#N.[Br-]: ΔE = -64 ± 2 kJ/mol

From COC(=O)CCBr.[C-]#N
→ COC(=O)CCC#N.[Br-]: ΔE = -177 ± 3 kJ/mol
→ CO[C-]=O.N#CCCBr: ΔE = 113 ± 3 kJ/mol
→ CO[C]CCBr.[N-]=C=O: ΔE = 193 ± 3 kJ/mol
→ C=CC(=O)OC.[Br-].[C-]#[NH+]: ΔE = -9 ± 3 kJ/mol

From C=C(C)C(C)Br.[C-]#N
→ C=C(C)C(C)C#N.[Br-]: ΔE = -170 ± 3 kJ/mol
→ C/C=C(/C)CC#N.[Br-]: ΔE = -152 ± 3 kJ/mol
→ C/C=C(\C)CC#N.[Br-]: ΔE = -168 ± 3 kJ/mol
→ C#N.C=CC(=C)C.[Br-]: ΔE = -74 ± 3 kJ/mol
→ [CH2-][C@](C)(C#N)[C@H](C)Br: ΔE = 110 ± 2 kJ/mol
→ [CH2-][C@](C)(C#N)[C@@H](C)Br: ΔE = 119 ± 2 kJ/mol
→ C=C(C[C-]=N)C(C)Br: ΔE = 188 ± 2 kJ/mol

From CC(Br)c1ccncc1.[C-]#N
→ CC(C#N)c1ccncc1.[Br-]: ΔE = -175 ± 4 kJ/mol
→ CC(Br)C1(C#N)C=C[N-]C=C1: ΔE = 58 ± 3 kJ/mol
→ C[C@H](Br)C1=C[C@H](C#N)[N-]C=C1: ΔE = 76 ± 3 kJ/mol
→ C/C=C1\C=CN=CC1C#N.[Br-]: ΔE = -32 ± 3 kJ/mol

From CC(Br)CF.[CH2-]C#N
→ CC(CF)CC#N.[Br-]: ΔE = -259 ± 3 kJ/mol
→ CC#N.C[C-](Br)CF: ΔE = 27 ± 2 kJ/mol
→ C=CCF.CC#N.[Br-]: ΔE = -172 ± 3 kJ/mol